Calculated relative energies of isomers, kJ/mol (gas phase, electronic energies; best shapes found; ±3 kJ/mol)

isomer,energy
CCC1N=C(C)CCN1,0
C/C=C/N=C(/C)CCN,72
C=NC(CC)NC(=C)C,87
C=C=NC(CC)NCC,130

isomer,energy
C=CP(O)COCC,0
C=CP(CO)OCC,13
CCOCP1OC1C,55